Easiest reactions found, calculated (electronic energies, gas phase; relative to separate molecules; products apart, ions in contact)

**CC1(S)C=CC=CS1**
1. C/C(S)=C\C=C/C=S; barrier 30 ± 1 kcal/mol   ΔE 15 ± 1 kcal/mol
2. CC12C=CC[CH-][S+]1S2; barrier 38 ± 1 kcal/mol   ΔE 29 ± 1 kcal/mol
3. CC1=CC=CC(S)S1; barrier 39 ± 2 kcal/mol   ΔE -1 ± 1 kcal/mol
4. CC12CC=C[CH-][S+]1S2; barrier 40 ± 1 kcal/mol   ΔE 23 ± 1 kcal/mol
5. CC(=S)/C=C\C=C/S; barrier 45 ± 1 kcal/mol   ΔE 17 ± 1 kcal/mol
6. CC1([S-])C=CC=C[SH+]1; barrier 45 ± 1 kcal/mol   ΔE 43 ± 1 kcal/mol
7. C[C@]12SC=CC[C@H]1S2; barrier 56 ± 1 kcal/mol   ΔE 1 ± 1 kcal/mol
8. S[C@]12C[C@H]1C=CCS2; barrier 69 ± 2 kcal/mol   ΔE 16 ± 1 kcal/mol
9. C=C(S)/C=C\CC=S; barrier 70 ± 1 kcal/mol   ΔE 26 ± 1 kcal/mol


**CNCNC=O.CPC=C=O**
1. CPCC(=O)N(C)CNC=O; barrier 35 ± 1 kcal/mol   ΔE -37 ± 1 kcal/mol
2. CNCNCOC(=O)/C=P\C; barrier 38 ± 1 kcal/mol   ΔE -2 ± 1 kcal/mol
3. CNCNC(O)C(=O)/C=P\C; barrier 46 ± 1 kcal/mol   ΔE 1 ± 1 kcal/mol


**CC(C)[C@H](O)N[C@@H](C)O**
1. CC(C)C(N)O.CC=O; barrier 47 ± 1 kcal/mol   ΔE 15 ± 1 kcal/mol
2. CC(C)/C=N/C(C)O.O; barrier 60 ± 1 kcal/mol   ΔE 14 ± 1 kcal/mol


**C#CC(=C)C=C.O=C1OO1**
1. C#CC1(C=C)CO1.O=C=O; barrier -3 ± 1 kcal/mol   ΔE -77 ± 1 kcal/mol
2. C#CC(=C)C1CO1.O=C=O; barrier -2 ± 1 kcal/mol   ΔE -80 ± 1 kcal/mol
3. C#CC1(C=C)COC(=O)O1; barrier -2 ± 1 kcal/mol   ΔE -92 ± 1 kcal/mol


**O=C1CCC2CC1=NC2=O**
1. C=C1C(=O)CCC2C(=O)N12; barrier 51 ± 2 kcal/mol   ΔE 8 ± 1 kcal/mol
2. O=C=N[C@]12C[C@H]1CCC2=O; barrier 52 ± 2 kcal/mol   ΔE -25 ± 1 kcal/mol
3. O=C1CC[C@H]2C(=O)N=C[C@@H]12; barrier 65 ± 1 kcal/mol   ΔE -35 ± 1 kcal/mol
4. O=C1N=C2CC1CC=C2O; barrier 73 ± 1 kcal/mol   ΔE 15 ± 1 kcal/mol
5. O=C1[C@H]2C[C@@H]3C[C@]12N=C3O; barrier 81 ± 1 kcal/mol   ΔE 32 ± 1 kcal/mol
6. O=C1CCC2C=C1N=C2O; barrier 92 ± 1 kcal/mol   ΔE 18 ± 1 kcal/mol


**CC(=O)O/C([O-])=C\CO**
1. CC(=O)OC(=O)CC[O-]; barrier 41 ± 1 kcal/mol   ΔE 16 ± 1 kcal/mol
2. C=O.[CH-]=C(O)OC(C)=O; barrier 70 ± 1 kcal/mol   ΔE 68 ± 1 kcal/mol